Isomers, calculated energies in kcal/mol (gas phase, electronic energies; best shapes found; ±0.8 kcal/mol)

isomer,energy
CC[C@@]1(Br)C[C@@H](F)[C@@](C)(O)C1,0.0
CCC(Br)(CCF)CC(C)=O,6.0
C=C(O)CC(Br)(CC)CCF,19.4
C=C(O)CC(CC)(CF)CBr,23.5
CC[C@@](Br)(CCF)[C@@H]1C[C@@H]1O,36.6